Lowest calculated barriers found (electronic energies, gas phase; reactants and products apart; closed-shell steps only)

{"reactant": "CC(Br)CSC(C)C", "reactions_kj_mol": [{"product": "CC(C)SC(C)CBr", "reaction_energy": 3, "barrier": 191, "error": 3}, {"product": "Br.C/C=C\\SC(C)C", "reaction_energy": 85, "barrier": 219, "error": 2, "type": "loss of hydrogen bromide"}, {"product": "Br.C=CCSC(C)C", "reaction_energy": 96, "barrier": 234, "error": 2, "type": "loss of hydrogen bromide"}, {"product": "C=CC.CC(Br)CS", "reaction_energy": 102, "barrier": 301, "error": 3, "type": "loss of propene"}]}

---

{"reactant": "C=C(C)C#N.CNC(=S)N=O", "reactions_kj_mol": [{"product": "CNC1(N=O)N=C=C(C)CS1", "reaction_energy": 115, "barrier": 156, "error": 3, "type": "[4+2] cycloaddition"}]}

---

{"reactant": "C#CC(=N)C=N.SN1COCS1", "reactions_kj_mol": [{"product": "N=CC(=N)[C@@H]1[CH-][O+]2CSN(S)[C@H]12", "reaction_energy": 165, "barrier": 306, "error": 9}]}

---

{"reactant": "CN[SiH](C)C", "reactions_kj_mol": [{"product": "[CH2-][SiH](C)[NH2+]C", "reaction_energy": 219, "barrier": 267, "error": 2, "type": "[1,3] hydrogen shift"}, {"product": "CN=[Si](C)C.[H][H]", "reaction_energy": 224, "barrier": 334, "error": 2, "type": "loss of hydrogen"}, {"product": "C.C/N=[SiH]\\C", "reaction_energy": 207, "barrier": 348, "error": 2, "type": "loss of methane"}, {"product": "C.C/N=[SiH]/C", "reaction_energy": 205, "barrier": 348, "error": 2, "type": "loss of methane"}, {"product": "C=N.C[SiH2]C", "reaction_energy": 175, "barrier": 354, "error": 2}, {"product": "C.C=[SiH]NC", "reaction_energy": 207, "barrier": 374, "error": 2, "type": "loss of methane"}, {"product": "C[Si]1(C)CN1.[H][H]", "reaction_energy": 199, "barrier": 378, "error": 2, "type": "loss of hydrogen"}]}